Computed reactions and their energies (electronic energies, gas phase; products apart, ions in contact; closed-shell steps only; ±0.6 kcal/mol)

**CCN([SiH2]C)C(Br)N=N**

| product | reaction energy (kcal/mol) | kind |
|---|---|---|
| CCN(CBr)[SiH2]C.N#N | -53.9 | loss of nitrogen |
| C[SiH2]N1C=N[NH2+]C1C.[Br-] | -17.9 | loss of bromide |
| CCN1C=N[NH2+][SiH]1C.[Br-] | -33.4 | loss of bromide |
| C.CCN1[SiH2]N=NC1Br | +2.5 | loss of methane |

**C#CC/N=C(\CC1CO1)OC**

| product | reaction energy (kcal/mol) | kind |
|---|---|---|
| C#CC/N=C(\C=C/CO)OC | -10.2 |  |
| C#CC/N=C(\CC(C)=O)OC | -28.1 |  |
| CO[C@@]1(C[C@H]2CO2)C=CC=N1 | -25.5 |  |
| CO[C@@]1(C[C@@H]2CO2)C=CC=N1 | -26.8 |  |
| C#C/C=N/C(=C)OC.C1CO1 | +35.7 |  |

**COCC/N=C(\COC(C)=O)OC**

| product | reaction energy (kcal/mol) | kind |
|---|---|---|
| C=C1OCC(NCCOC)(OC)O1 | +20.5 |  |
| CO.COCCN=C=COC(C)=O | +43.0 | loss of methanol |
| C=O.COCCN[C]COC(C)=O | +57.9 | loss of formaldehyde |

**C=C(CF)/C(Cl)=C/N**

| product | reaction energy (kcal/mol) | kind |
|---|---|---|
| NC1CC(CF)=C1Cl | +13.2 | ring closure (ring of 4) |
| C=C(C=C=N)CF.Cl | +25.2 | loss of hydrogen chloride |
| C/C(CF)=C(/Cl)C=N | +2.4 | [1,5] hydrogen shift |

**CO/C(C)=N/C[SiH3]**

| product | reaction energy (kcal/mol) | kind |
|---|---|---|
| CC(=O)N(C)C[SiH3] | -18.3 | [1,3] shift of a group |
| C=NC(=C)OC.[SiH4] | +38.2 |  |
| CO/C(C)=N\[SiH2]C | -27.7 |  |

**C=C=C(CBr)NCOC**

| product | reaction energy (kcal/mol) | kind |
|---|---|---|
| CC#CCBr.COC=N | +4.8 |  |
| C=C/C(CBr)=N/COC | -13.7 | [1,3] hydrogen shift |
| C=C=C(CBr)N=C.CO | +18.0 | loss of methanol |